Substitution at oxygen, calculated barrier and reaction energy (electronic energies, gas phase; relative to the pair in contact; products in contact; closed-shell steps only; from a machine-learned potential, ±0.6 kcal/mol)

barrier, reaction energy in kcal/mol
COC/C=C/C=O.[Cl-] → C=C/C=C/[O-].COCl: 78.3, 64.6
NC[N+](=O)[O-].[CH2-]C#N → N#CC[O-].NCN=O: 21.5, -9.6
N#CC/C=C\C=O.O=[N+]=O → N#[O+].O=C/C=C\CC#[N+][O-]: 49.9, 17.8
N#CCCN.O=[N+]=O → N#[O+].NCCC#[N+][O-]: 38.2, 5.9
NC[N+](=O)[O-].[Br-] → NCN=O.[O-]Br: 71.8, 63.8